Computed reactions, easiest found (gas phase, no zero-point energy; reactants and products apart)

reactant: CC1=CC1(O)S.CP1(=O)NC=CO1
product: CC1=CC1(O)SP1(C)(O)NC=CO1
barrier: 25.1 ± 0.9 kcal/mol
reaction energy: 4.7 ± 0.9 kcal/mol

reactant: C=C[C@](O)(P)[C@@](C)(N)CC
product: C=CC(=P)C(C)(N)CC.O
barrier: 53.5 ± 0.7 kcal/mol
reaction energy: 9.8 ± 0.7 kcal/mol

reactant: C=C[C@](O)(P)[C@@](C)(N)CC
product: C=CC(=O)C(C)(N)CC.P
barrier: 55.8 ± 0.7 kcal/mol
reaction energy: 7.2 ± 0.7 kcal/mol

reactant: C=C[C@](O)(P)[C@@](C)(N)CC
product: CC[C@](C)(N)[C@@]1(O)P[C@@H]1C
barrier: 62.0 ± 2.1 kcal/mol
reaction energy: -6.7 ± 0.7 kcal/mol

reactant: C=C[C@](O)(P)[C@@](C)(N)CC
product: C=CC(O)(P)C(=C)CC.N
barrier: 73.0 ± 0.7 kcal/mol
reaction energy: 18.3 ± 0.7 kcal/mol

reactant: C=C[C@](O)(P)[C@@](C)(N)CC
product: C=CC(=O)P.CCC(C)N
barrier: 87.2 ± 0.7 kcal/mol
reaction energy: 11.8 ± 0.7 kcal/mol

reactant: C=C[C@](O)(P)[C@@](C)(N)CC
product: C=CC(O)=P.CCC(C)N
barrier: 97.4 ± 0.7 kcal/mol
reaction energy: 13.5 ± 0.7 kcal/mol

reactant: C=C[C@](O)(P)[C@@](C)(N)CC
product: C=CC(O)(P)C(C)=N.CC
barrier: 102.4 ± 0.7 kcal/mol
reaction energy: 16.6 ± 0.7 kcal/mol

reactant: C=C(/C(F)=C/N)C(CC)SC
product: C=S.CC/C=C(C)\C(F)=C\N
barrier: 44.0 ± 0.8 kcal/mol
reaction energy: 27.1 ± 0.8 kcal/mol

reactant: C=C(/C(F)=C/N)C(CC)SC
product: C=C.CS/C=C(C)\C(F)=C\N
barrier: 62.6 ± 0.8 kcal/mol
reaction energy: 25.6 ± 0.8 kcal/mol

reactant: OC(=S)C1CCO1
product: O=C1SC1CCO
barrier: 24.9 ± 0.5 kcal/mol
reaction energy: -5.1 ± 0.5 kcal/mol

reactant: OC(=S)C1CCO1
product: C=CC(O)=S.C=O
barrier: 58.5 ± 2.1 kcal/mol
reaction energy: 9.4 ± 0.5 kcal/mol

reactant: OC(=S)C1CCO1
product: O/C(S)=C1/CCO1
barrier: 61.7 ± 0.5 kcal/mol
reaction energy: 13.4 ± 0.5 kcal/mol

reactant: OC(=S)C1CCO1
product: C=C.O=CC(O)=S
barrier: 67.4 ± 0.5 kcal/mol
reaction energy: 9.1 ± 0.5 kcal/mol

reactant: OC(=S)C1CCO1
product: O[C@H]([S-])[C@H]1CC=[O+]1
barrier: 69.3 ± 0.5 kcal/mol
reaction energy: 67.0 ± 2.1 kcal/mol

reactant: C=CCPCC.COCC(=S)S
product: CCPCC(C)SC(=S)COC
barrier: 24.4 ± 0.8 kcal/mol
reaction energy: -25.7 ± 0.8 kcal/mol

reactant: C=CCPCC.COCC(=S)S
product: CCPCCCSC(=S)COC
barrier: 48.3 ± 0.8 kcal/mol
reaction energy: -23.8 ± 0.8 kcal/mol

reactant: C=CCPCC.COCC(=S)S
product: C=CCP(CC)C(S)(S)COC
barrier: 61.6 ± 0.8 kcal/mol
reaction energy: -15.7 ± 0.8 kcal/mol

reactant: FC1C=CNCC1
product: FC1C=CCCN1
barrier: 48.0 ± 0.5 kcal/mol
reaction energy: 0.8 ± 0.5 kcal/mol

reactant: FC1C=CNCC1
product: C1=CCNC=C1.F
barrier: 51.5 ± 0.5 kcal/mol
reaction energy: 14.2 ± 0.5 kcal/mol

reactant: FC1C=CNCC1
product: FC1C=C[NH2+]C[CH-]1
barrier: 74.5 ± 0.5 kcal/mol
reaction energy: 71.0 ± 0.5 kcal/mol

reactant: FC1C=CNCC1
product: N=C[C@H]1CC[C@@H]1F
barrier: 78.8 ± 2.1 kcal/mol
reaction energy: 18.5 ± 0.5 kcal/mol

reactant: FC1C=CNCC1
product: C=N/C=C\C(C)F
barrier: 105.9 ± 0.5 kcal/mol
reaction energy: 19.6 ± 0.5 kcal/mol

reactant: NCC1CPO1
product: C=CCN.O=P
barrier: 40.8 ± 0.4 kcal/mol
reaction energy: 23.8 ± 0.4 kcal/mol

reactant: NCC1CPO1
product: C=P.NCC=O
barrier: 62.4 ± 0.4 kcal/mol
reaction energy: 29.2 ± 0.4 kcal/mol

reactant: NCC1CPO1
product: CC1CNPO1
barrier: 69.7 ± 0.5 kcal/mol
reaction energy: -22.7 ± 0.4 kcal/mol

reactant: NCC1CPO1
product: NCC(=O)CP
barrier: 79.7 ± 0.6 kcal/mol
reaction energy: -2.5 ± 0.4 kcal/mol

reactant: C#CN/C(C)=C(\F)CC
product: CCC1(F)C=[C-][NH+]=C1C
barrier: 54.6 ± 0.7 kcal/mol
reaction energy: 14.8 ± 0.6 kcal/mol

reactant: C#CN/C(C)=C(\F)CC
product: CC/C(F)=C1\CC[C]N1
barrier: 56.1 ± 0.6 kcal/mol
reaction energy: -5.0 ± 0.6 kcal/mol

reactant: C#CN/C(C)=C(\F)CC
product: CC/C(F)=C(\C)C1=CN1
barrier: 74.9 ± 2.1 kcal/mol
reaction energy: 28.3 ± 0.6 kcal/mol